Easiest reactions found, calculated (gas phase, no zero-point energy; ±2 kJ/mol)

From CC1OC(=O)NP1
→ CC1OC(O)=NP1: reaction energy 60 kJ/mol; barrier 219 kJ/mol
→ C=CPNC(=O)O: reaction energy 26 kJ/mol; barrier 275 kJ/mol
→ C/C=P/NC(=O)O: reaction energy 12 kJ/mol; barrier 283 kJ/mol
→ CC(O)PN=C=O: reaction energy 53 kJ/mol; barrier 317 kJ/mol
→ CC(OC=O)P=N: reaction energy 119 kJ/mol; barrier 346 kJ/mol
→ CC1OC(O)=[NH+][P-]1: reaction energy 202 kJ/mol; barrier 370 kJ/mol
→ CC(=O)PNC=O: reaction energy 49 kJ/mol; barrier 376 kJ/mol